[1,2] shift of a group: 4 computed examples (gas phase, no zero-point energy; closed-shell steps only; from a machine-learned potential)

reaction energy in kcal/mol
C=CCCC(=O)C=[N+]([O-])[O-] | C=CCC/C([O-])=C/ON=O | 24.7 ± 0.7
CC1=C2CC(C1)O2 | C[C@]12[C]O[C@H](C1)C2 | -28.0 ± 0.3
C=C(C)C(CC=N)(N=O)NC | C=C(C)N([O-])/C(CC=N)=[NH+]/C | -11.9 ± 0.8
OC1=NCC12PC/C2=C\F | OC1=NCC2=[PH]1C/C2=C\F | 29.0 ± 0.7